Calculated relative energies of isomers, kcal/mol (electronic energies, gas phase; best shapes found; machine-learned potential, ±0.5 kcal/mol)

| isomer | energy |
|---|---|
| OCC1=NCCO1 | 0 |
| C/C=N\C(=O)CO | 0 |
| C1COC2(CO2)N1 | 24 |